Calculated reactions (electronic energies, gas phase; reactants and products apart; closed-shell steps only)

C[C@@H]1C[C@H]1[C@@:1](N)([SiH3])[CH2:2][SH:3] → C[C@@H]1C[C@H]1[C@@H:1](N)[SiH3].[CH2:2]=[S:3] (fragmentation): broken C1–C2, S3–H4; formed C1–H4; barrier 308 ± 3 kJ/mol, ΔE +127 ± 3 kJ/mol

C[C@@H:1]1C[C@H:2]1[C@:3](N)(CS)[SiH3:4] → C[CH2:1]C[CH:2]([C:3](=[NH2+])CS)[SiH2-:4] (rearrangement): broken C1–C2, C3–Si4, Si4–H5; formed C1–H5, C2–Si4; barrier 319 ± 3 kJ/mol, ΔE +58 ± 3 kJ/mol

N[C@]([SiH3])(CS)[C@H]1[C@H:2]([CH3:1])[CH2:3]1 → N[C@]([SiH3])(CS)[C@@H]([CH:2]=[CH2:1])[CH3:3] (rearrangement): broken C1–H4, C2–C3; formed C3–H4; barrier 343 ± 9 kJ/mol, ΔE -12 ± 3 kJ/mol

C[C@@H]1C[C@H:1]1[C@@:2]([SiH3])(CS)[NH2:3] → CC1C[CH2:1]1.[SiH3][C:2](CS)=[NH:3] (fragmentation): broken C1–C2, N3–H4; formed C1–H4; barrier 422 ± 3 kJ/mol, ΔE +86 ± 3 kJ/mol

C=CN(C)CC([NH2:1])=[O:2] → C=CN(C)CC(=[NH:1])[OH:2] ([1,3] hydrogen shift): broken N1–H3; formed O2–H3; barrier 200 ± 2 kJ/mol, ΔE +53 ± 2 kJ/mol

C=CN(C)[CH2:1]C(N)=[O:2] → C=CN(C)/[CH:1]=C(\N)[OH:2] ([1,3] hydrogen shift): broken C1–H3; formed O2–H3; barrier 279 ± 2 kJ/mol, ΔE +97 ± 2 kJ/mol

C[N:2](C=[CH2:1])[CH2:3]C(N)=[O:4] → C/[N:2]=C\[CH2:1][O:4]C(N)=[CH2:3] ([3,3] sigmatropic shift): broken N2–C3; formed C1–O4; barrier 286 ± 3 kJ/mol, ΔE +124 ± 2 kJ/mol

CN(CC([NH2:3])=[O:4])[CH:2]=[CH2:1] → CN1CC(=[NH:3])[O:4][CH2:1][CH2:2]1 (rearrangement): broken N3–H5; formed C1–O4, C2–H5; barrier 321 ± 2 kJ/mol, ΔE +56 ± 2 kJ/mol

CN(CC(=O)[NH2:3])[CH:2]=[CH2:1] → CN1CC(=O)[NH:3][CH2:1][CH2:2]1 (rearrangement): broken N3–H4; formed C1–N3, C2–H4; barrier 368 ± 2 kJ/mol, ΔE -35 ± 2 kJ/mol

C=CN(C)[CH2:1][C:2](=O)[NH2:3] → C=CN(C)[CH3:1].O=[C:2]=[NH:3] (loss of isocyanic acid): broken C1–C2, N3–H4; formed C1–H4; barrier 413 ± 2 kJ/mol, ΔE +75 ± 2 kJ/mol

CC(C)[N:2](C#[CH:1])[O:3][CH3:4] → CC(C)[N:2]=C=[CH2:1].[O:3]=[CH2:4] (loss of formaldehyde): broken N2–O3, C4–H5; formed C1–H5; barrier 108 ± 2 kJ/mol, ΔE -162 ± 2 kJ/mol

CNC[N:1](C)[CH:2](C)[OH:3] → CNC[NH:1]C.C[CH:2]=[O:3] (loss of acetaldehyde): broken N1–C2, O3–H4; formed N1–H4; barrier 162 ± 2 kJ/mol, ΔE +55 ± 2 kJ/mol

CC(O)[N:3](C)[CH2:2][NH:1]C → CC(O)[NH:3]C.C[N:1]=[CH2:2] (fragmentation): broken N1–H4, C2–N3; formed N3–H4; barrier 240 ± 2 kJ/mol, ΔE +61 ± 2 kJ/mol

CC(O)[N:4](C)[CH2:3][NH:2][CH3:1] → CC(O)[NH+:4](C)[CH2-:3].[CH2:1]=[NH:2] (fragmentation): broken C1–H5, N2–C3; formed N4–H5; barrier 346 ± 2 kJ/mol, ΔE +312 ± 2 kJ/mol

C1N=NC1[C:2]#[N:1].C=N[NH:3]SC → C=N[N:3](SC)[C:2](C1CN=N1)=[NH:1] (addition): broken N3–H4; formed N1–H4, C2–N3; barrier 231 ± 3 kJ/mol, ΔE -69 ± 3 kJ/mol

C/N=[C:1](\[OH:2])[N:3]1CCCC1=[O:4] → C1CC([OH:4])=[N:3]C1.CN=[C:1]=[O:2] (fragmentation): broken C1–N3, O2–H5; formed O4–H5; barrier 118 ± 3 kJ/mol, ΔE +99 ± 3 kJ/mol

C/N=[C:1](\[OH:2])[N:3]1CCCC1=O → CN=[C:1]=[O:2].O=C1CCC[NH:3]1 (fragmentation): broken C1–N3, O2–H4; formed N3–H4; barrier 229 ± 3 kJ/mol, ΔE +50 ± 3 kJ/mol

C/N=C(\O)[N:1]1CC[CH2:2][C:3]1=O → C/N=C(\O)[NH:1]CC[CH:2]=[C:3]=O (rearrangement): broken N1–C3, C2–H4; formed N1–H4; barrier 396 ± 3 kJ/mol, ΔE +168 ± 3 kJ/mol

C=[CH:1][O:2]/C=[CH:3]/C#N → C=[CH:1][CH:3](C#N)C=[O:2] ([1,3] shift of a group): broken C1–O2; formed C1–C3; barrier 294 ± 2 kJ/mol, ΔE -45 ± 2 kJ/mol

C=CO/C=[CH:1]/C#[N:2] → C=COC=[C:1]=C=[NH:2] (rearrangement): broken C1–H3; formed N2–H3; barrier 447 ± 2 kJ/mol, ΔE +152 ± 2 kJ/mol

CN(C[CH2:3]C#[CH:4])/[CH:2]=[CH:1]\F → CN1C[CH:3]=C=[CH:4][CH:2]1[CH2:1]F (rearrangement): broken C3–H5; formed C1–H5, C2–C4; barrier 256 ± 3 kJ/mol, ΔE +31 ± 3 kJ/mol

C[N:2](/[CH:1]=C\F)[CH2:3][CH2:4]C#[CH:5] → C[N:2]=[CH2:3].F/C=[CH:1]\[CH:5]=C=[CH2:4] (fragmentation): broken C1–N2, C3–C4; formed C1–C5; barrier 283 ± 9 kJ/mol, ΔE +60 ± 3 kJ/mol